Calculated reactions, lowest barriers found (gas phase, no zero-point energy; products apart; closed-shell steps only; machine-learned potential, ±0.02 eV)

**O=C/C=C/C(O)Cl**
1. Cl.O=C/C=C/C=O; barrier 1.48 eV   energy change +0.38 eV  (loss of hydrogen chloride)
2. O=C[C@@H]1[C@H](O)[C@H]1Cl; barrier 2.13 eV   energy change +0.45 eV
3. O[C@@H](Cl)[C@@H]1C=CO1; barrier 2.35 eV   energy change +1.08 eV  (ring closure (ring of 4))
4. Cl.O=CC=C=CO; barrier 2.41 eV   energy change +1.37 eV  (loss of hydrogen chloride)
5. Cl.O=C=C/C=C\O; barrier 2.74 eV   energy change +0.70 eV  (loss of hydrogen chloride)
6. O=CC[C@@H]1O[C@H]1Cl; barrier 3.18 eV   energy change +0.69 eV
7. C=CC=O.O=CCl; barrier 3.93 eV   energy change +0.50 eV

**N#Cc1ccc(C(=O)/C=C/CO)cc1**
1. C=CC(=O)c1ccc(C#N)cc1.C=O; barrier 4.15 eV   energy change +0.91 eV  (loss of formaldehyde)